Lowest calculated barriers found (gas phase, no zero-point energy; reactants and products apart; closed-shell steps only)

CS[C@]1(CN(C)C)C[C@@H]1Cl
1. CSC(/C=C/Cl)CN(C)C; barrier 63 ± 1 kcal/mol, energy change -5 ± 1 kcal/mol
2. CS/C(=C\N(C)C)CCCl; barrier 65 ± 1 kcal/mol, energy change -12 ± 1 kcal/mol
3. CS/C(=C\N(C)C)C(C)Cl; barrier 67 ± 2 kcal/mol, energy change -12 ± 1 kcal/mol

NC(N)(F)S.SC#CC1=CC1
1. NC(N)(F)S.S=C=C=C1CC1; barrier 31 ± 1 kcal/mol, energy change -17 ± 1 kcal/mol